Retro-[2+2] cycloaddition, calculated barrier and reaction energy (electronic energies, gas phase; products apart; closed-shell steps only; machine-learned potential)

barrier, reaction energy in kcal/mol
C[C@@]1([C@@]2(C)NO2)OC(=O)S1 | CC(=S)C1(C)NO1.O=C=O | 33.9 ± 0.7 | -6.2 ± 0.7
O=NC1(C(=O)CS)NCO1 | C=N.O=NC(=O)C(=O)CS | 35.0 ± 0.7 | 8.0 ± 2.1
CCC1OCP1C#CC#N | C=PC#CC#N.CCC=O | 38.2 ± 0.7 | 8.0 ± 0.7
NOC1(N)CCO1 | C=C(N)ON.C=O | 39.1 ± 0.5 | 21.2 ± 0.5
CCC1(C)CC(=O)N1C | C=C(C)CC.CN=C=O | 50.7 ± 0.6 | 17.6 ± 0.6
CC(C)C1(C)NCN1 | C=N.CC(=N)C(C)C | 54.1 ± 0.6 | 5.0 ± 0.6
C=C[C@H]1OC[C@H]1O | C=CC=O.C=CO | 54.8 ± 2.0 | 1.0 ± 0.3
CC1CC([SH+][BH-]2CC2C=S)O1 | C=CC.O=C[SH+][BH-]1CC1C=S | 56.9 ± 0.8 | 12.7 ± 0.8
C[C@H]([C@H]1CCO1)[C@H](O)F | C=C[C@@H](C)[C@H](O)F.C=O | 69.4 ± 0.6 | 14.0 ± 0.6
C[C@H]1[C@@H]2COP12 | C=O.CC1C=P1 | 75.5 ± 0.4 | 43.5 ± 0.4